Isomers by computed energy, kcal/mol (gas phase, no zero-point energy; best shapes found)

isomer,energy
CCC(=O)/C(C#N)=C(/C)N,0
CC/C(O)=C(\C#N)C(C)=N,7 ± 1
CCC(=O)C(C#N)C(C)=N,18 ± 1
C/C=C(O)/C(C#N)=C(/C)N,19 ± 1

isomer,energy
C=C(C)C(C)(C)CC=O,0
C=CCC(CO)=C(C)C,12 ± 1
C=COCC(C)=C(C)C,16 ± 1

isomer,energy
C[C@@H]1CNC[C@H]2C[C@@H]1C2,0
C=NC[C@H]1C[C@@H](CC)C1,13 ± 1
C=NCC(C)C1CCC1,14 ± 1
C[C-]1C[NH2+]C[C@H]2C[C@@H]1C2,74 ± 1

isomer,energy
CC(C)(C=[OH+])CO,0
CC(C)/C=[O+]\CO,10 ± 1
C[C@@]1(CO)C[C@@H]1[OH2+],18 ± 1

isomer,energy
C=N/C(=N\O)C(Cl)C=N,0
C=NC(/C=C\N)=[N+](/[O-])Cl,23 ± 1
C=N/C(=C/C=N)N(O)Cl,31 ± 1
C/N=C(/C=C/[NH-])[N+](=O)Cl,59 ± 2

isomer,energy
CC(C)C1=NCNCC1,0
C/N=C(\C=C\N)C(C)C,10 ± 1
C/N=C(\C=C/N)C(C)C,11 ± 1
C=N/C(=C\CN)C(C)C,19 ± 1
C=N[C@@H](C(C)C)[C@H]1CN1,31 ± 1